Calculated reactions, lowest barriers found (electronic energies, gas phase; relative to separate molecules; products apart, ions in contact)

reaction, reaction energy, barrier (kcal/mol)
CS[C@H](Br)[C@@](C)(O)S >> CSC(Br)C(C)=S.O  +11.6 ± 0.6  44.3 ± 0.6
CS[C@H](Br)[C@@](C)(O)S >> CSC(Br)C(C)=O.S  +9.5 ± 0.6  47.7 ± 0.6
CS[C@H](Br)[C@@](C)(O)S >> CS/C(Br)=C(\C)O.S  +14.1 ± 0.6  59.9 ± 0.6
CS[C@H](Br)[C@@](C)(O)S >> C=C(O)C(Br)SC.S  +19.7 ± 0.6  62.4 ± 0.6
CS[C@H](Br)[C@@](C)(O)S >> Br.CC(=O)S.[CH]SC  +71.4 ± 0.6  68.3 ± 0.6
CS[C@H](Br)[C@@](C)(O)S >> C=C(S)C(Br)SC.O  +15.8 ± 0.6  70.1 ± 0.6
CS[C@H](Br)[C@@](C)(O)S >> CC(O)=S.CSCBr  +7.7 ± 0.6  74.8 ± 0.6
CNCC(N)(OC)OCO >> CNCC(=N)OC.OCO  +8.9 ± 0.7  38.5 ± 0.7
CNCC(N)(OC)OCO >> C=O.CNCC(N)(O)OC  +15.2 ± 0.7  54.0 ± 0.7
CNCC(N)(OC)OCO >> CNCC(=N)OCO.CO  +13.9 ± 0.7  60.7 ± 0.7
CC1=CC1(O)S.CN1C2=C(S)C21 >> CN1C=C(S)[C@]12[C@@H]1[C@@]2(C)[C@]1(O)S  -76.8 ± 0.9  0.1 ± 0.9
C/C=C/[C@H](S)[C@H](O)OC >> C/C=C/C(S)C=O.CO  +16.3 ± 0.6  46.4 ± 0.6
C/C=C/[C@H](S)[C@H](O)OC >> CC/C=C/S.COC=O  +2.9 ± 0.6  49.8 ± 0.6
C/C=C/[C@H](S)[C@H](O)OC >> CC/C=C(\S)C(O)OC  +0.3 ± 0.6  59.5 ± 2.1
C/C=C/[C@H](S)[C@H](O)OC >> C=C/C=C\C(O)OC.S  +22.0 ± 0.6  66.8 ± 0.7
C/C=C/[C@H](S)[C@H](O)OC >> C/C=C/C(SC)C(O)O  -10.2 ± 0.6  75.7 ± 0.6
C=C1C[SiH2]NN1C[SiH3] >> C=NC(=C)C[SiH2]N[SiH3]  -36.4 ± 0.6  36.9 ± 0.6
C=C1C[SiH2]NN1C[SiH3] >> CC1=[N+](C[SiH2-])N[SiH2]C1  +26.7 ± 0.6  45.5 ± 0.6
C=C1C[SiH2]NN1C[SiH3] >> C/C(C[SiH]=N)=N\C[SiH3]  -3.6 ± 0.6  56.1 ± 2.1
C=C1C[SiH2]NN1C[SiH3] >> C=C(C[SiH2]N)/N=C/[SiH3]  -20.4 ± 0.6  62.1 ± 0.6
C=C1C[SiH2]NN1C[SiH3] >> C=C(C)N(C[SiH3])[NH+]=[SiH-]  +24.9 ± 0.6  63.6 ± 0.6
C=C1C[SiH2]NN1C[SiH3] >> CC1=[N+](C[SiH3])[N-][SiH2]C1  +5.8 ± 0.6  71.9 ± 0.6
C=NF.N#C/N=C\Cl >> FN1CN=C=NC1Cl  +14.4 ± 0.6  21.2 ± 0.6
C=NF.N#C/N=C\Cl >> N#C/N=C\N(F)CCl  -14.9 ± 0.6  34.3 ± 0.6
C=NF.N#C/N=C\Cl >> C=NN(C#N)C(F)Cl  -35.2 ± 0.6  52.3 ± 2.1
C=NF.N#C/N=C\Cl >> N=C=NC(Cl)/C=N/F  -16.7 ± 0.6  61.5 ± 0.6
NC[C@H]1OCC[C@@]1(F)Br >> [Br-].[NH3+]CC1OCC=C1F  +9.5 ± 0.7  53.9 ± 0.6
NC[C@H]1OCC[C@@]1(F)Br >> F.NCC1=C(Br)CCO1  +10.3 ± 0.6  65.3 ± 0.6
NC[C@H]1OCC[C@@]1(F)Br >> N/C=C\C(F)(Br)CCO  +3.0 ± 0.6  68.9 ± 0.6
NC[C@H]1OCC[C@@]1(F)Br >> NC[C@H]1OC[C@@H](Br)[C@H]1F  +1.0 ± 0.6  71.1 ± 0.7
NC[C@H]1OCC[C@@]1(F)Br >> C=C[C@@](F)(Br)[C@H](O)CN  +7.3 ± 0.6  79.1 ± 0.6
NC[C@H]1OCC[C@@]1(F)Br >> NC[C@H]1OC[C@H](F)[C@@H]1Br  -1.1 ± 0.6  87.2 ± 0.6
C=C=CCS.CC(=O)C1N=N1 >> C#C[C@H](CS)[C@](C)(O)C1N=N1  -8.6 ± 0.8  36.9 ± 0.8
C=C=CCS.CC(=O)C1N=N1 >> C=C=CCSC(C)(O)C1N=N1  -7.5 ± 0.8  38.5 ± 0.8
C=C=CCS.CC(=O)C1N=N1 >> C=C(O/C(C)=C/CS)C1N=N1  -17.2 ± 0.8  41.3 ± 0.8
C=C=CCS.CC(=O)C1N=N1 >> C=CC(CS)N1N=C1C(C)=O  -8.9 ± 0.8  41.9 ± 0.8
C=C=CCS.CC(=O)C1N=N1 >> C=C(CCS)OC(=C)C1N=N1  -16.9 ± 0.8  42.0 ± 0.8
C=C=CCS.CC(=O)C1N=N1 >> CC(=O)C1=NN1C/C=C\CS  -10.3 ± 0.8  42.6 ± 0.8
C=C=CCS.CC(=O)C1N=N1 >> C#C[C@H](CS)O[C@H](C)C1N=N1  +2.2 ± 0.8  48.3 ± 0.8